Partners for FC(F)(F)OCN=C=S: lowest calculated barriers found (gas phase, electronic energies; relative to separate molecules; machine-learned potential)

| partner | products | barrier (kJ/mol) | reaction energy (kJ/mol) |
|---|---|---|---|
| formic acid | O=COC(=S)NCOC(F)(F)F | 75 ± 4 | -30 ± 4 |
| phosphaethene | CPC(=S)/N=C\OC(F)(F)F | 115 ± 3 | -84 ± 3 |
| formonitrile oxide | [O-]/N=C\N(C#[S+])COC(F)(F)F | 119 ± 4 | 97 ± 9 |
| methanol | CO/C(S)=N\COC(F)(F)F | 147 ± 3 | -22 ± 3 |